[1,2] hydrogen shift, calculated reaction energy (electronic energies, gas phase; closed-shell steps only)

(reaction energy; kcal/mol)
CCC1=C(N)C(=O)NC1>>CCC1C=[NH+]C([O-])=C1N  +44.3 ± 0.7
CC(N)=C=CC(=O)F>>CC(=[NH2+])C=C=C([O-])F  +22.9 ± 0.6
CC1=NN[SiH2]O1>>CC1=[NH+][N-][SiH2]O1  +26.6 ± 0.4
C=C(C)c1c[nH]oc1=O>>C=C(C)C1[C]NOC1=O  +37.8 ± 0.6
CCC1=C(N)C(=O)NC1>>CCC1=C[NH2+]C([O-])=C1N  +44.6 ± 0.6
C1=NO[C@@H]2C[C@H]1O2>>[C]1NO[C@@H]2C[C@H]1O2  +32.6 ± 0.5
NC1=[N+]=CC[BH-]1Cl>>NC1N=CCB1Cl  +6.1 ± 0.5
S=C(CS)/C(Cl)=N\S>>S=[NH+]/C(Cl)=C(\[S-])CS  -0.9 ± 2.1
CC1(C)C(CO)N1S>>CC1(C)C(CO)[NH+]1[S-]  +8.2 ± 0.6
C=COC(C)(C)/C=N\C>>C=COC(C)(C)/C=[NH+]\[CH2-]  +26.2 ± 0.6
c1ccc(CC2[NH2+]CCO2)cc1>>c1ccc(C[C-]2[NH2+]CC[OH+]2)cc1  +71.8 ± 0.8
C=C(C)CC#[N+]C(C)(C)C>>C=C(C)[CH+]/C=N\C(C)(C)C  +49.0 ± 0.7